Isomers, calculated energies in kcal/mol (electronic energies, gas phase; best shapes found; from a machine-learned potential)

| isomer | energy |
|---|---|
| NN(CCl)C1CCO1 | 0.0 |
| N=[N+]([CH-]CCO)CCl | 10.4 ± 0.6 |
| [NH3+]N([CH-]Cl)C1CCO1 | 68.0 ± 0.6 |

---

| isomer | energy |
|---|---|
| O=C=CC(=O)/N=C\O | 0.0 |
| O=C=C/C(O)=N/C=O | 2.2 ± 0.6 |
| O=CN1C(=O)C=C1O | 14.4 ± 0.6 |

---

| isomer | energy |
|---|---|
| C=C(NSC)SC(C)(C)O | 0.0 |
| COC(C)(C)S/C(C)=N\S | 7.7 ± 0.7 |
| COC(C)(C)S/C(C)=[NH+]/[S-] | 9.9 ± 0.7 |
| C=C(NS)SC(C)(C)OC | 12.7 ± 0.7 |
| C=C([N-]S)[SH+]C(C)(C)OC | 64.0 ± 0.7 |

---

| isomer | energy |
|---|---|
| C[C@H]1CCN(C)[Si@H]1F | 0.0 |
| C[C@H]1CCN(C)[Si@@H]1F | 0.2 ± 0.6 |
| C/N=C\CC(C)[SiH2]F | 37.9 ± 0.6 |
| CN[C]CC(C)[SiH2]F | 67.4 ± 0.6 |
| CC1C[CH-][NH+](C)[SiH]1F | 69.5 ± 0.6 |

---

| isomer | energy |
|---|---|
| C1=NCCC1 | 0.0 |
| C1=CNCC1 | 6.5 ± 0.3 |
| C=CNC=C | 18.5 ± 0.4 |
| C1=[NH+][CH-]CC1 | 37.9 ± 0.3 |

---

| isomer | energy |
|---|---|
| C=N/C(C=O)=C/C=S | 0.0 |
| C=NC(C=O)C=C=S | 8.6 ± 0.6 |
| C=NC=C=CSC=O | 13.3 ± 0.6 |
| C1=C(C2=NCOC2)S1 | 26.0 ± 0.6 |
| C=NC(C=O)C1=CS1 | 38.7 ± 0.6 |